Easiest computed reactions found for NC[N+](=O)[O-], by partner (gas phase, no zero-point energy; reactants and products apart; closed-shell steps only; ±1.8 kJ/mol)

| partner | products | barrier (kJ/mol) | reaction energy (kJ/mol) |
|---|---|---|---|
| hydrogen bromide | NC[N+]([O-])(O)Br | 97 | +73 |
| water | C=N.O.O=NO | 103 | +88 |
| hydrogen cyanide | C=N.O=NO.[C-]#[NH+] | 118 | +152 |
| hydrogen sulfide | NC[N+]([O-])(O)S | 156 | +83 |
| ammonia | NC[N+](N)([O-])O | 237 | +101 |